Computed reactant, transition state and product (electronic energies, gas phase; ±2 kJ/mol)

CC(Cl)(CS)OCN → C=C(CS)OCN.Cl (loss of hydrogen chloride)

Start (Å)
C 0.064 1.141 1.347
C -0.221 -0.061 0.473
Cl 1.194 -1.229 0.689
C -1.494 -0.813 0.845
S -1.645 -1.361 2.556
O -0.384 0.243 -0.865
C 0.745 0.780 -1.592
N 1.362 -0.151 -2.471
H 0.126 0.838 2.388
H -0.753 1.854 1.226
H 0.998 1.618 1.067
H -1.606 -1.652 0.164
H -2.328 -0.131 0.681
H -0.663 -2.267 2.506
H 0.340 1.608 -2.168
H 1.485 1.153 -0.891
H 0.704 -0.501 -3.152
H 1.743 -0.933 -1.959

Saddle point (Å), 124 kJ/mol above the start
C -0.116 1.199 1.079
C -0.753 0.167 0.363
Cl 2.189 -0.671 1.438
C -1.734 -0.770 0.990
S -1.231 -1.292 2.656
O -0.421 -0.183 -0.829
C 0.718 0.531 -1.529
N 1.120 -0.190 -2.647
H -0.589 1.457 2.017
H 0.285 2.025 0.508
H 0.885 0.508 1.362
H -1.875 -1.621 0.328
H -2.686 -0.254 1.116
H 0.071 -1.485 2.354
H 0.319 1.506 -1.793
H 1.513 0.581 -0.791
H 0.411 -0.304 -3.353
H 1.562 -1.066 -2.419

Product (Å), 61 kJ/mol from the start
C 0.011 1.164 1.112
C -0.521 0.131 0.445
Cl 2.353 -1.461 1.549
C -1.337 -0.981 1.047
S -1.518 -0.985 2.841
O -0.389 -0.110 -0.880
C 0.391 0.834 -1.641
N 0.475 0.443 -2.999
H -0.184 1.249 2.169
H 0.577 1.942 0.627
H 1.558 -0.456 1.385
H -0.917 -1.930 0.719
H -2.348 -0.928 0.645
H -0.276 -1.401 3.117
H -0.084 1.811 -1.562
H 1.391 0.876 -1.207
H -0.439 0.396 -3.427
H 0.923 -0.456 -3.095

Bond lengths, start to saddle to product (Å; atoms in order): C1–H11 1.09, 1.25, 2.26; C2–Cl3 1.85, 3.24, 3.47; Cl3–H11 2.88, 1.76, 1.29